Computed reactions and their energies (gas phase, electronic energies; reactants and products apart; closed-shell steps only; ±0.6 kcal/mol)

From CC(C)/C=C(\F)C(O)Cl

| product | reaction energy (kcal/mol) |
|---|---|
| CC(C)/C=C(\F)C=O.Cl | +10.3 |
| CC(C)=C/C(F)=C\O.Cl | +17.7 |
| CC(C)CC(F)(Cl)C=O | -6.2 |
| CC(C)C=C=C(O)Cl.F | +28.9 |

---

From COC(=C=C=O)[C@@]1(C)S[C@@H]1S

| product | reaction energy (kcal/mol) |
|---|---|
| COC(=C=C=O)C(C)(S)C=S | +3.1 |
| C=O.C[C@]1(C#CC=O)S[C@@H]1S | +28.6 |
| COC(=C=C=O)C(C)=C(S)S | 0.0 |
| C=C(C(=C=C=O)OC)C(S)S | +4.3 |
| C=C1SC1S.COC#CC=O | +56.0 |

---

From COC1(CN)[SH+][BH-]1C

| product | reaction energy (kcal/mol) |
|---|---|
| CO.C[BH-]1[S+]=C1CN | +17.8 |
| C[OH+]C1(CN)S[BH-]1C | +21.9 |

---

From CC/C(=C\P)ON(C)C(C)=O

| product | reaction energy (kcal/mol) |
|---|---|
| CCC(=O)C(P)O/C(C)=N\C | -22.8 |

---

From COC(Br)CCS

| product | reaction energy (kcal/mol) |
|---|---|
| Br.CO/C=C\CS | +23.6 |
| CBr.O=CCCS | +7.8 |
| C=CC(Br)OC.S | +23.1 |
| CO.SC/C=C\Br | +23.1 |

---

From C=C(O)N/C=C/N(C)N

| product | reaction energy (kcal/mol) |
|---|---|
| C=C([O-])/[NH+]=C\CN(C)N | +17.3 |
| CC(=O)N/C=C/N(C)N | -26.6 |
| C=C=O.CN(N)CC=N | +14.3 |
| C=C(O)/N=C/CN(C)N | -2.0 |

---

From CNC1=C=C(F)NCC1

| product | reaction energy (kcal/mol) |
|---|---|
| C=C.CNC#CC(=N)F | +24.3 |
| CNC1=C=C=NCC1.F | +34.5 |
| CC1=C(F)NCCC1=N | -44.6 |
| CNC1=CCNC(F)=C1 | -29.5 |
| CNC1=CC(F)=NCC1 | -43.0 |
| CCNC(F)=C=C=NC | +3.5 |

---

From C=C(F)C(=O)OC

| product | reaction energy (kcal/mol) |
|---|---|
| C=[O+][C-](O)C(=C)F | +67.1 |
| COC1=C(F)CO1 | +50.1 |
| C=O.CC(F)=C=O | +45.9 |
| O=C1OCCC1F | -14.2 |
| C=C(F)[C]O.C=O | +82.0 |

---

From COC12CCSCC1=N2

| product | reaction energy (kcal/mol) |
|---|---|
| C=C1NC1(CC=S)OC | +16.6 |
| C1CC2=NC2CS1.C=O | +15.1 |
| COC1=CCSCC1=N | -29.9 |
| C1CC2=C(CS1)N2.C=O | +50.7 |
| CO[C@@H]1CCS[C@@H]2N=C12 | +4.0 |
| CO[C@@]12CCS[C@@H]1C2=N | -0.2 |

---

From CCOC(C)=C=N[SiH2]OC

| product | reaction energy (kcal/mol) |
|---|---|
| CC/C(=N\[SiH2]OC)C(C)=O | -31.5 |
| C=C(C#N)OCC.CO[SiH3] | +18.4 |
| C=C=C=N[SiH2]OC.CCO | +27.1 |

---

From CC1CC(N)=C1F

| product | reaction energy (kcal/mol) |
|---|---|
| C=C(N)/C(F)=C/C | -9.4 |
| C=C(N)/C(F)=C\C | -5.7 |
| CC1C[NH2+][C-]=C1F | +40.5 |
| C.NC1=C(F)C=C1 | +61.2 |
| CC(C)C(F)=C=N | +8.1 |

---

From CCC1(N)[BH2-][NH2+]1.N#C/N=C1\CO1

| product | reaction energy (kcal/mol) |
|---|---|
| CCC(N)(N)[BH2-]N=C=NC1=[O+]C1 | -6.8 |